Computed reactions, easiest found (gas phase, electronic energies; reactants and products apart; closed-shell steps only)

C=NCC[SiH3]
- C=C.C=N[SiH3]: activation energy 196 ± 2 kJ/mol, energy change +57 ± 1 kJ/mol  (loss of ethylene)
- CN1CC[SiH2]1: activation energy 220 ± 2 kJ/mol, energy change -63 ± 1 kJ/mol
- C=NC.C=[SiH2]: activation energy 251 ± 2 kJ/mol, energy change +178 ± 1 kJ/mol
- C=C[SiH3].C=N: activation energy 260 ± 1 kJ/mol, energy change +91 ± 2 kJ/mol
- C=[NH+][CH-]C[SiH3]: activation energy 303 ± 1 kJ/mol, energy change +118 ± 2 kJ/mol  ([1,2] hydrogen shift)
CC(C)COCBr
- C=C(C)C.OCBr: activation energy 280 ± 2 kJ/mol, energy change +64 ± 2 kJ/mol
- C=O.CC(C)CBr: activation energy 288 ± 2 kJ/mol, energy change +51 ± 2 kJ/mol  (loss of formaldehyde)
- CC(C)C.O=CBr: activation energy 350 ± 2 kJ/mol, energy change +11 ± 2 kJ/mol
- C=CC.COCBr: activation energy 380 ± 9 kJ/mol, energy change +115 ± 2 kJ/mol  (loss of propene)
CCC1OC1=S
- CCC1SC1=O: activation energy 79 ± 2 kJ/mol, energy change -71 ± 2 kJ/mol  ([1,3] shift of a group)
- CCC(=O)C=S: activation energy 207 ± 2 kJ/mol, energy change -72 ± 2 kJ/mol
- CCC(=S)C=O: activation energy 217 ± 2 kJ/mol, energy change -70 ± 2 kJ/mol
C/N=C(/F)N=N.CC1CP(C)O1
- C/N=C(F)\N=N\P(C)OC(C)C: activation energy 252 ± 4 kJ/mol, energy change -130 ± 4 kJ/mol
C=CC(C)/C(Cl)=N/C#CCS
- C[C@H]1[C@@H]2CC(CS)=C=N[C@]12Cl: activation energy 206 ± 3 kJ/mol, energy change +50 ± 3 kJ/mol
- C=C[C@H](C)/C(Cl)=N\[C][C@@H]1CS1: activation energy 217 ± 3 kJ/mol, energy change +58 ± 3 kJ/mol
- C=CC(C)/C(Cl)=N/C=C1\CS1: activation energy 264 ± 3 kJ/mol, energy change -57 ± 3 kJ/mol
- C=C/C(C)=C(/Cl)NC#CCS: activation energy 294 ± 3 kJ/mol, energy change +28 ± 3 kJ/mol  ([1,3] hydrogen shift)
- C=CC(=C=N/C(Cl)=C\C)CS: activation energy 355 ± 9 kJ/mol, energy change -41 ± 3 kJ/mol  ([1,5] shift of a group)
CN/C(C)=C(\COC)NC
- C=C(NC)C(C)NC.C=O: activation energy 211 ± 3 kJ/mol, energy change +24 ± 3 kJ/mol  (loss of formaldehyde)
- C.CN=C=C(COC)NC: activation energy 470 ± 3 kJ/mol, energy change +101 ± 3 kJ/mol  (loss of methane)
C/C=N\C(C)SC
- C/C=N/CC.C=S: activation energy 175 ± 2 kJ/mol, energy change +101 ± 2 kJ/mol
- C=C/N=C\C.CS: activation energy 212 ± 2 kJ/mol, energy change +95 ± 2 kJ/mol  (loss of methanethiol)
- C.C=C/N=C/SC: activation energy 314 ± 2 kJ/mol, energy change +54 ± 2 kJ/mol  (loss of methane)
- C[C@H]1CS[C@@H](C)N1: activation energy 348 ± 2 kJ/mol, energy change -76 ± 2 kJ/mol
COC(C)C(=O)SC
- COC(=S)C(C)OC: activation energy 272 ± 2 kJ/mol, energy change +62 ± 2 kJ/mol  ([1,3] shift of a group)
- C/C=C(/O)SC.C=O: activation energy 278 ± 2 kJ/mol, energy change +129 ± 2 kJ/mol  (loss of formaldehyde)
- C/C=C(\O)SC.C=O: activation energy 285 ± 3 kJ/mol, energy change +125 ± 2 kJ/mol  (loss of formaldehyde)
- COC(C)=C=O.CS: activation energy 302 ± 2 kJ/mol, energy change +194 ± 2 kJ/mol  (loss of methanethiol)
- CO/C(C)=C(/O)SC: activation energy 310 ± 2 kJ/mol, energy change +88 ± 2 kJ/mol  ([1,3] hydrogen shift)
- COC(C)SC.[C-]#[O+]: activation energy 332 ± 2 kJ/mol, energy change +51 ± 2 kJ/mol  (loss of carbon monoxide)
- C.CSC(=O)C(C)=O: activation energy 368 ± 9 kJ/mol, energy change -7 ± 2 kJ/mol  (loss of methane)
- COC(=O)C(C)SC: activation energy 385 ± 2 kJ/mol, energy change -46 ± 2 kJ/mol
- C=S.COC(C)C=O: activation energy 521 ± 2 kJ/mol, energy change +173 ± 2 kJ/mol
CC(C)/N=N\C(O)=C\[SiH3]
- CC(C)=N/N=C(/O)C[SiH3]: activation energy 147 ± 3 kJ/mol, energy change -127 ± 3 kJ/mol  ([1,5] hydrogen shift)
C[C@H]1[C@H]2O[C@H]2C[C@@H]1Cl
- CC1=CC[C@@H]2O[C@H]12.Cl: activation energy 239 ± 2 kJ/mol, energy change +84 ± 2 kJ/mol  (loss of hydrogen chloride)
- C[C@@H]1C=C[C@@H]2O[C@H]12.Cl: activation energy 245 ± 2 kJ/mol, energy change +94 ± 2 kJ/mol  (loss of hydrogen chloride)
- C[C@H]1C(=O)CC[C@@H]1Cl: activation energy 259 ± 9 kJ/mol, energy change -103 ± 2 kJ/mol
- C[C@H]1[C@@H](O)C=C[C@@H]1Cl: activation energy 264 ± 2 kJ/mol, energy change -33 ± 2 kJ/mol
- C[C@H]1CC(=O)C[C@@H]1Cl: activation energy 279 ± 9 kJ/mol, energy change -101 ± 2 kJ/mol
- C[C@H]1[CH-][O+]=CC[C@@H]1Cl: activation energy 287 ± 9 kJ/mol, energy change +178 ± 2 kJ/mol  (ring opening)
- C[C@@H]1[C@@H](Cl)C[C@@H]1C=O: activation energy 301 ± 9 kJ/mol, energy change +4 ± 2 kJ/mol
CC(=O)SS
- CC(=S)OS: activation energy 197 ± 1 kJ/mol, energy change +116 ± 1 kJ/mol  ([1,3] shift of a group)
- CC(=O)[SH]=S: activation energy 212 ± 2 kJ/mol, energy change +112 ± 1 kJ/mol  ([1,2] hydrogen shift)
- CSC(=O)S: activation energy 275 ± 2 kJ/mol, energy change +3 ± 1 kJ/mol
- C=C=O.SS: activation energy 279 ± 2 kJ/mol, energy change +138 ± 1 kJ/mol  (loss of ketene)
- C=C(O)SS: activation energy 295 ± 2 kJ/mol, energy change +72 ± 2 kJ/mol  ([1,3] hydrogen shift)
- CSS.[C-]#[O+]: activation energy 332 ± 9 kJ/mol, energy change +46 ± 1 kJ/mol  (loss of carbon monoxide)
C=C(C)C1CON(C)C1(C)C
- C=NC(C)(C)C(CO)C(=C)C: activation energy 249 ± 3 kJ/mol, energy change -98 ± 3 kJ/mol
- CC1=CC(C)(C)N(C)OCC1: activation energy 311 ± 9 kJ/mol, energy change -7 ± 3 kJ/mol  ([1,3] shift of a group)
- C=C(C)C(=C)C(C)(C)N(C)O: activation energy 346 ± 3 kJ/mol, energy change +46 ± 3 kJ/mol